Computed reactions and barriers (gas phase, no zero-point energy; reactants and products apart; closed-shell steps only; ±0.6 kcal/mol)

C(C12O[S+]1[CH-:4]2)#[CH:3].PN[CH:2]=[CH2:1]>>PN[CH:2]1[CH2:1][CH:3]=[C-]C23O[S+]2[CH:4]31
formed C1-C3, C2-C4
activation energy 26.8 kcal/mol, energy change -12.8 kcal/mol

C(C12O[S+]1[CH-:4]2)#[CH:3].PN[CH:2]=[CH2:1]>>PN[CH:2]1[CH2:1][CH:4]2[S+]3OC32[C-]=[CH:3]1
formed C1-C4, C2-C3
activation energy 35.8 kcal/mol, energy change -12.8 kcal/mol

* * *

Fc1ccc(C2=N[CH2:2][CH2:3][O:1]2)cc1>>Fc1ccc(C(/N=[CH:2]\[CH3:3])=[O:1])cc1
broken O1-C3, C2-H4; formed C3-H4
activation energy 68.0 kcal/mol, energy change 1.1 kcal/mol

Fc1[cH:1]cc(C2=NCCO2)c[cH:2]1>>FC1=[C:2]=CC(C2=NCCO2)=C[CH2:1]1
broken C2-H3; formed C1-H3
activation energy 110.0 kcal/mol, energy change 75.6 kcal/mol

* * *

CO[C:1]1(C#N)C=C[CH2:2]1>>CO/[C:1](C#N)=C/C=[CH2:2]
broken C1-C2
activation energy 27.9 kcal/mol, energy change -14.3 kcal/mol

N#C[C:3]1([O:2][CH3:1])C=[CH:4]C1>>N#C[C:3]1=C[CH2:4]C1.[CH2:1]=[O:2]
broken C1-H5, O2-C3; formed C4-H5
activation energy 50.1 kcal/mol, energy change 6.9 kcal/mol

C([C:3]1([O:2][CH3:1])C=CC1)#[N:4]>>C(=[C:3]1C=CC1)=[NH:4].[CH2:1]=[O:2]
broken C1-H5, O2-C3; formed N4-H5
activation energy 63.5 kcal/mol, energy change 36.3 kcal/mol

C[O:1][C:2]1(C#N)C=[CH:3]C1>>C[O:1][CH:3]1C=[C:2](C#N)C1
broken O1-C2; formed O1-C3
activation energy 69.1 kcal/mol, energy change -3.4 kcal/mol

CO[C:1]1([C:2]#N)C=C[CH2:3]1>>CO[C:1]1=CC=[CH:3]1.N#[CH:2]
broken C1-C2, C3-H4; formed C2-H4
activation energy 73.8 kcal/mol, energy change 57.1 kcal/mol

C[O:1][C:2]1(C#N)C=C[CH2:3]1>>C[OH:1].N#C[C:2]1=[CH:3]C=C1
broken O1-C2, C3-H4; formed O1-H4
activation energy 82.5 kcal/mol, energy change 48.8 kcal/mol